Isomers, calculated energies in eV (gas phase, electronic energies; best shapes found; ±0.02 eV)

C=C(F)C(=N)C(C)=O < CC(=O)C1=C(F)CN1 < C=C(O)C1=C(F)CN1 < C/C(O)=C1/NC=C1F < C/C([O-])=C1/[NH+]=CC1F < CC1=C2NCC2(F)O1
0.00, 0.92, 1.39, 1.43, 2.00, 2.91